Calculated reaction path (gas phase, no zero-point energy; from a machine-learned potential, ±0.06 eV)

C#CSC1=CCC(C)N1O → C#CSC1=NC(C)C=C1.O (loss of water)

Start (Å)
C 0.42 -1.45 -3.51
C -0.51 -1.28 -2.74
S -1.86 -1.13 -1.75
C -1.15 -0.36 -0.34
C -1.80 0.42 0.53
C -0.90 0.72 1.70
C 0.47 0.24 1.20
C 1.38 1.40 0.84
N 0.22 -0.55 -0.04
O 0.45 -1.95 0.23
H 1.23 -1.57 -4.18
H -2.81 0.78 0.41
H -1.24 0.20 2.60
H -0.87 1.79 1.93
H 0.96 -0.43 1.90
H 0.87 2.06 0.13
H 2.30 1.04 0.38
H 1.63 1.99 1.73
H 0.98 -2.22 -0.54

Saddle point (Å), 1.95 eV above the start
C 0.03 -2.92 -2.65
C -0.55 -1.87 -2.47
S -1.42 -0.44 -2.28
C -0.75 0.09 -0.72
C -1.54 0.50 0.36
C -0.64 0.50 1.49
C 0.72 0.71 0.84
C 1.06 2.18 0.58
N 0.54 0.01 -0.44
O 0.31 -1.99 1.05
H 0.53 -3.84 -2.80
H -2.62 0.56 0.37
H -0.53 -0.63 1.69
H -0.91 1.06 2.39
H 1.52 0.23 1.39
H 0.26 2.67 0.04
H 1.98 2.25 -0.00
H 1.21 2.69 1.53
H 0.60 -2.06 0.13

Product (Å), -1.75 eV from the start
C -0.03 -2.34 -2.88
C -0.88 -1.67 -2.33
S -2.16 -0.78 -1.70
C -1.39 -0.02 -0.32
C -2.15 0.93 0.51
C -1.29 1.33 1.46
C 0.02 0.64 1.24
C 1.21 1.58 1.03
N -0.18 -0.21 0.06
O 2.30 -1.66 -0.24
H 0.72 -2.91 -3.37
H -3.18 1.20 0.37
H 2.09 -2.59 -0.29
H -1.48 2.04 2.25
H 0.25 -0.02 2.08
H 1.03 2.22 0.17
H 2.10 0.99 0.84
H 1.36 2.19 1.91
H 1.44 -1.23 -0.32

Changing bonds at start, saddle and product (Å; atoms numbered as listed): C6–H13 1.09, 1.15, 5.47; N9–O10 1.44, 2.51, 2.89; O10–H13 3.63, 1.73, 0.96